Calculated reactions, lowest barriers found (gas phase, electronic energies; reactants and products apart; closed-shell steps only)

reaction, barrier, reaction energy (kcal/mol)
NCOC(=O)CN>>C=N.NCC(=O)O  27.8 ± 0.5  +18.0 ± 0.5
NCOC(=O)CN>>C=O.NCC(N)=O  54.1 ± 0.5  +16.0 ± 0.5
NCOC(=O)CN>>NCOC1(O)CN1  71.5 ± 0.5  +36.8 ± 0.5
NCOC(=O)CN>>N/C=C(/O)OCN  76.0 ± 0.5  +31.4 ± 0.5
NCOC(=O)CN>>NC=C=O.NCO  78.1 ± 0.5  +45.4 ± 0.5
COC(=C=O)OCSN>>C=S.COC(=O)C(N)=O  12.2 ± 0.7  -52.7 ± 0.6
COC(=C=O)OCSN>>C=O.NSCOC#CO  67.4 ± 0.6  +38.7 ± 0.6
C=C[C@H]1CCC=C1[C@@H]1CO1>>C[C@H]1[C@H]2CC=C[C@@]12[C@@H]1CO1  48.5 ± 0.4  +4.1 ± 0.4
C=C[C@H]1CCC=C1[C@@H]1CO1>>C=CC1CCC=C1CC=O  49.2 ± 2.0  -22.4 ± 0.4
C=C[C@H]1CCC=C1[C@@H]1CO1>>C=CC1CCC/C1=C\C=O  67.2 ± 2.0  -25.0 ± 0.4
C[C@H]1CC(=O)[C@H](C)C[C@@H]1O>>C[C@H]1C[C@]2(O)O[C@H]1C[C@H]2C  64.5 ± 0.4  +5.9 ± 0.4
C[C@H]1CC(=O)[C@H](C)C[C@@H]1O>>CCC[C@@H]1OC(=O)C[C@@H]1C  83.5 ± 0.4  -6.0 ± 0.4
C[C@H]1CC(=O)[C@H](C)C[C@@H]1O>>CC(=C=O)CC(O)C(C)C  88.2 ± 0.4  +27.8 ± 0.4
C[C@H]1CC(=O)[C@H](C)C[C@@H]1O>>CC(C=O)CC(=O)C(C)C  91.3 ± 0.4  +9.8 ± 0.4
C[C@H]1CC(=O)[C@H](C)C[C@@H]1O>>CCCC(=O)C(C)CC=O  91.4 ± 0.4  +12.2 ± 0.4
C[C@H]1CC(=O)[C@H](C)C[C@@H]1O>>C=C[C@@H](O)C[C@@H](C)C(C)=O  107.2 ± 0.5  +21.4 ± 0.4
C[C@H]1CC(=O)[C@H](C)C[C@@H]1O>>CCCC(=O)C(C)/C=C/O  122.5 ± 0.4  +21.1 ± 0.4
C[C@H]1CC(=O)[C@H](C)C[C@@H]1O>>C/C(=C\O)CC(=O)C(C)C  125.7 ± 0.4  +18.8 ± 0.4
CN(/N=C/ON)C(C)(C)N>>C/N=N/CON.CC(C)=N  51.2 ± 0.7  +19.0 ± 0.7
CN(/N=C/ON)C(C)(C)N>>C.CC(=N)N(C)/N=C/ON  87.6 ± 0.7  +9.4 ± 0.7
O=C(O)CC1=CCCC1B(O)O>>O=C(O)CC1=CCC=C1.OBO  59.8 ± 0.8  +29.3 ± 0.8
O=C(O)CC1=CCCC1B(O)O>>O=C1C[C@H]2[C@@H](CC[C@H]2B(O)O)O1  73.1 ± 0.8  +5.9 ± 0.8
O=C(O)CC1=CCCC1B(O)O>>OB(O)C1CCC=C1C=C(O)O  78.6 ± 0.8  +20.3 ± 0.8
O=C(O)CC1=CCCC1B(O)O>>CC1=CCCC1B(O)O.O=C=O  79.0 ± 0.8  -6.0 ± 0.8
C=C(/N=C/C)[C@H]1N[C@@]1(C)O>>C=C(/N=C/C)C(N)C(C)=O  49.3 ± 0.7  -17.2 ± 0.7
CC(N)=C=CF.N=C1OC1=C=O>>CC(=[NH2+])C(=C\F)/C([O-])=C1\OC1=N  -3.9 ± 0.8  -30.3 ± 0.8
CC(=O)C(C)(O)/C(C)=N/O>>CC(=O)C(C)(O)/C(C)=[NH+]/[O-]  59.6 ± 0.7  +12.8 ± 0.7
CC(=O)C(C)(O)/C(C)=N/O>>CC(=O)[C@](C)(O)[C@@H](C)N=O  85.9 ± 0.7  +19.2 ± 0.7
CC(=O)C(C)(O)/C(C)=N/O>>C.CC(=O)C(=O)/C(C)=N/O  96.3 ± 0.7  +18.7 ± 0.7
CC1=CCCC1B(O)O>>CC1=CCCC1.O=BO  46.5 ± 0.6  +26.1 ± 0.6
CC1=CCCC1B(O)O>>CC1=CCC=C1.OBO  59.1 ± 0.7  +29.1 ± 0.6
CC1=CCCC1B(O)O>>C[C@H]1[C@H]2CC[C@@H]1B(O)O2  81.7 ± 0.6  +3.1 ± 0.6
C/N=C(\CON)N=N>>CN[C]CON.N#N  19.1 ± 0.6  -18.0 ± 0.6
O=C(O)C1CCC=C1c1cccs1>>C1=C(c2cccs2)CCC1.O=C=O  75.3 ± 0.9  -4.4 ± 0.9
O=C(O)C1CCC=C1c1cccs1>>O=C1O[C@H]2CC[C@@H]1[C@@H]2c1cccs1  82.1 ± 0.9  +2.5 ± 0.9